Calculated relative energies of isomers, kcal/mol (gas phase, electronic energies; best shapes found; from a machine-learned potential, ±0.6 kcal/mol)

CNC(C=O)=C(C)C < C/N=C(\C=O)C(C)C < C=N/C(=C\O)C(C)C < C=NC1(C(C)C)CO1
0.0, 3.9, 4.7, 18.6